Easiest reactions found, calculated (gas phase, electronic energies; reactants and products apart; closed-shell steps only; machine-learned potential)

# CO[C@]1(F)CC[C@]1(C)C=C=S
  COC1=CCC1(C)C=C=S.F   Ea = 53.6 ± 0.8 kcal/mol, ΔE +21.6 ± 0.8 kcal/mol  (loss of hydrogen fluoride)
  CCC(F)(OC)C(C)=C=C=S   Ea = 90.9 ± 0.8 kcal/mol, ΔE +5.6 ± 0.8 kcal/mol


# C=C1/C(=C/OCC)O/C1=C/O
  C=C1/C(=C/OCC)OC1C=O   Ea = 65.0 ± 0.4 kcal/mol, ΔE -10.0 ± 0.5 kcal/mol


# COC/C(=C\N)C(C)=O
  C=C(C=N)C(C)=O.CO   Ea = 37.7 ± 0.6 kcal/mol, ΔE +22.1 ± 0.6 kcal/mol  (loss of methanol)
  C=C(CN)C(C)=O.C=O   Ea = 54.3 ± 0.7 kcal/mol, ΔE +20.6 ± 0.6 kcal/mol  (loss of formaldehyde)
  C=C(O)/C(=C/N)COC   Ea = 64.0 ± 0.6 kcal/mol, ΔE +16.9 ± 0.6 kcal/mol  ([1,3] hydrogen shift)
  COCC(C=N)C(C)=O   Ea = 70.0 ± 0.6 kcal/mol, ΔE +7.9 ± 0.6 kcal/mol  ([1,3] hydrogen shift)
  CC(=O)[C@H]1COC[C@H]1N   Ea = 98.4 ± 0.7 kcal/mol, ΔE -6.2 ± 0.6 kcal/mol


# CC/C(=C/Br)C(=S)OC
  CCC1=C(OC)SC1Br   Ea = 43.0 ± 0.6 kcal/mol, ΔE +10.8 ± 0.6 kcal/mol  (ring closure (ring of 4))
  CCC(=C=S)C(Br)OC   Ea = 62.1 ± 0.6 kcal/mol, ΔE +12.7 ± 0.6 kcal/mol  ([1,3] shift of a group)
  C=O.CCC(=C=S)CBr   Ea = 68.8 ± 0.6 kcal/mol, ΔE +25.4 ± 0.6 kcal/mol  (loss of formaldehyde)
  COC(=S)C1(CBr)CC1   Ea = 75.9 ± 2.1 kcal/mol, ΔE +1.4 ± 0.6 kcal/mol


# C=C(Cl)C=O.Cl/C=C1/C[SiH2]1
  ClC1=CO[C@H](Cl)[C@@]2(C[SiH2]2)C1   Ea = 16.3 ± 0.7 kcal/mol, ΔE -35.2 ± 0.7 kcal/mol  ([4+2] cycloaddition)
  ClC1=CO[C@]2(C[SiH2]2)[C@@H](Cl)C1   Ea = 22.1 ± 0.7 kcal/mol, ΔE -34.3 ± 0.7 kcal/mol  ([4+2] cycloaddition)


# CN1COC(=O)C1=O
  C=O.CN=C=O.[C-]#[O+]   Ea = 66.2 ± 0.6 kcal/mol, ΔE +35.8 ± 0.6 kcal/mol
  COC1=NCOC1=O   Ea = 74.8 ± 0.6 kcal/mol, ΔE +11.1 ± 0.6 kcal/mol  ([1,3] shift of a group)
  CN(C=O)C(=O)C=O   Ea = 79.6 ± 0.6 kcal/mol, ΔE +10.2 ± 0.6 kcal/mol
  C/N=C/OC(=O)C=O   Ea = 91.5 ± 0.6 kcal/mol, ΔE +28.8 ± 0.6 kcal/mol
  C[n+]1coc([O-])c1O   Ea = 107.8 ± 0.6 kcal/mol, ΔE +35.0 ± 0.7 kcal/mol  ([1,4] hydrogen shift)


# C/C(Cl)=N\O.C1=C(N2CN2)C1
  C[C@](Cl)(N=O)[C@H]1C[C@@H]1N1CN1   Ea = 25.5 ± 0.8 kcal/mol, ΔE -37.5 ± 0.8 kcal/mol  (addition)
  CC(Cl)(N=O)C1(N2CN2)CC1   Ea = 28.8 ± 0.8 kcal/mol, ΔE -35.3 ± 0.8 kcal/mol  (addition)
  CC(Cl)N(O)C1(N2CN2)C=C1   Ea = 32.8 ± 0.8 kcal/mol, ΔE -17.2 ± 0.8 kcal/mol  (addition)


# CS(=O)/C=C(/[O-])O
  C[S+](O)C=C([O-])[O-]   Ea = 25.2 ± 0.5 kcal/mol, ΔE +21.0 ± 0.5 kcal/mol  ([1,5] hydrogen shift)


# C[C@H]1NP2C(=N)N[C@H]12
  C[C@H]1[NH2+]P2C(=N)[N-][C@H]12   Ea = 53.3 ± 0.6 kcal/mol, ΔE +38.0 ± 0.6 kcal/mol  (hydrogen shift)
  CC=N.N=C1NC=P1   Ea = 63.5 ± 2.1 kcal/mol, ΔE +30.1 ± 0.6 kcal/mol  (retro-[2+2] cycloaddition)
  CCNP1C=NC1=N   Ea = 95.9 ± 0.6 kcal/mol, ΔE +5.8 ± 0.6 kcal/mol


# CC1NNCS1.S=c1occs1
  C[C@H]1SCNN1[C@H]1CSC(=S)O1   Ea = 44.3 ± 0.8 kcal/mol, ΔE -19.8 ± 0.8 kcal/mol  (addition)
  C[C@H]1SCNN1[C@@H]1COC(=S)S1   Ea = 61.4 ± 1.0 kcal/mol, ΔE -16.0 ± 0.8 kcal/mol  (addition)
  C[C@]1([C@]2(S)OC=CS2)NNCS1   Ea = 69.6 ± 0.9 kcal/mol, ΔE -6.8 ± 0.8 kcal/mol  (addition)


# CC(C)P[SiH3]
  CC(C)P=[SiH2].[H][H]   Ea = 70.3 ± 0.3 kcal/mol, ΔE +38.9 ± 0.3 kcal/mol  (loss of hydrogen)
  CC1C[SiH2]P1.[H][H]   Ea = 83.2 ± 0.4 kcal/mol, ΔE +24.2 ± 0.3 kcal/mol  (loss of hydrogen)
  CC1(C)[SiH2]P1.[H][H]   Ea = 84.9 ± 0.4 kcal/mol, ΔE +32.9 ± 0.3 kcal/mol  (loss of hydrogen)
  CC(C)[SiH2]P   Ea = 85.9 ± 2.0 kcal/mol, ΔE -5.5 ± 0.3 kcal/mol
  C.C/C=P/[SiH3]   Ea = 86.8 ± 0.4 kcal/mol, ΔE +20.8 ± 0.3 kcal/mol  (loss of methane)
  C.C/C=P\[SiH3]   Ea = 90.0 ± 2.0 kcal/mol, ΔE +21.3 ± 0.4 kcal/mol  (loss of methane)


# C=CC(F)Br
  F/C=C/CBr   Ea = 43.6 ± 2.0 kcal/mol, ΔE -0.7 ± 0.3 kcal/mol  ([1,3] shift of a group)
  F[C@H]1C[C@@H]1Br   Ea = 56.9 ± 2.0 kcal/mol, ΔE +9.8 ± 0.3 kcal/mol
  FC/C=C/Br   Ea = 66.3 ± 0.4 kcal/mol, ΔE +1.7 ± 0.3 kcal/mol  ([1,3] shift of a group)
  C=C=CBr.F   Ea = 78.5 ± 0.4 kcal/mol, ΔE +25.2 ± 0.3 kcal/mol  (loss of hydrogen fluoride)